Calculated reactions, lowest barriers found (gas phase, no zero-point energy; reactants and products apart; from a machine-learned potential)

# C=CC(=C)OC.N=C=NCC1CC1
- C=CC(C)(N=C=NCC1CC1)OC: barrier 38.4 ± 0.9 kcal/mol, reaction energy -13.6 ± 0.9 kcal/mol

# C=CC(=C)OC.CSCN=C=N
- C=C(OC)C(C)C(=N)/N=C/SC: barrier 42.8 ± 2.2 kcal/mol, reaction energy -28.1 ± 0.8 kcal/mol

# C=CC(=C)OC.N=C=NC[SiH3]
- C/C=C(\C[SiH2]CN=C=N)OC: barrier 31.3 ± 0.8 kcal/mol, reaction energy -30.7 ± 0.8 kcal/mol
- C=C(OC)C(C)[SiH2]CN=C=N: barrier 54.0 ± 0.8 kcal/mol, reaction energy -30.4 ± 0.8 kcal/mol

# C=CN(C)C.CN=C=N
- C=CN(C)C.CNC#N: barrier 22.4 ± 0.6 kcal/mol, reaction energy -3.6 ± 0.6 kcal/mol
- C=NC(=N)CCN(C)C: barrier 33.2 ± 0.7 kcal/mol, reaction energy -15.4 ± 0.6 kcal/mol
- CC(CN=C=N)N(C)C: barrier 64.5 ± 0.6 kcal/mol, reaction energy -21.3 ± 0.6 kcal/mol
- CN=C=NCCN(C)C: barrier 65.2 ± 0.6 kcal/mol, reaction energy -13.7 ± 0.6 kcal/mol

# C=CN(C)C.CC(=O)NCN=C=N
- CC(=O)NCN(C#N)C(C)N(C)C: barrier 15.7 ± 0.9 kcal/mol, reaction energy -24.8 ± 0.9 kcal/mol
- CC(=O)NC/N=C(/[NH-])CC=[N+](C)C: barrier 19.7 ± 0.9 kcal/mol, reaction energy 11.1 ± 0.9 kcal/mol

# C=CCCN=C=N.C=CN(C)C
- CC(C/C=C/CN=C=N)N(C)C: barrier 39.4 ± 0.9 kcal/mol, reaction energy -18.9 ± 0.8 kcal/mol